Computed reactions, easiest found (electronic energies, gas phase; reactants and products apart; machine-learned potential)

reaction, barrier, reaction energy (kcal/mol)
C#CC1=C/C(=N/CBr)CC1>>C#CC1=CC(Br)(N=C)CC1  28.2 ± 0.8  +5.4 ± 0.7
C#CC1=C/C(=N/CBr)CC1>>C#C/C(C=C=NCBr)=C/C  95.4 ± 0.8  +30.4 ± 0.7
C[C@@H]1C(=O)[C@@]1(C)Cl>>C/C=C(\C)C(=O)Cl  26.4 ± 0.5  -34.0 ± 0.5
C[C@@H]1C(=O)[C@@]1(C)Cl>>CC1=C(C)C1=O.Cl  59.7 ± 0.5  +9.9 ± 0.5
COC(=O)C(C)N=N>>C/C=C(/O)OC.N#N  16.1 ± 0.6  -27.1 ± 0.6
COC(=O)C(C)N=N>>COC(=O)/C(C)=N\N  58.8 ± 0.6  -10.7 ± 0.6
COC(=O)C(C)N=N>>CO/C(O)=C(/C)N=N  68.8 ± 0.6  +19.0 ± 0.6
COC(=O)C(C)N=N>>CC(=C=O)N=N.CO  74.2 ± 0.6  +36.9 ± 0.6
COC(=O)C(C)N=N>>CC#[N+][NH-].COC=O  74.4 ± 0.6  +41.6 ± 0.6
CS[C@@H](O)C(=O)[C@@H](F)Br>>CS.O=CC(=O)C(F)Br  51.5 ± 0.6  +19.4 ± 0.6
CC/C=C(/Cl)Br.NS/C(N)=C/O>>CC[C@@H]([C@@H](Cl)Br)[C@@](N)(C=O)SN  29.1 ± 0.8  -26.6 ± 0.8
CC/C=C(/Cl)Br.NS/C(N)=C/O>>CCC[C@@](Cl)(Br)[C@@](N)(C=O)SN  30.3 ± 0.8  -28.2 ± 0.8
CC/C=C(/Cl)Br.NS/C(N)=C/O>>CCC[C@@](Cl)(Br)[C@H](O)C(=N)SN  39.1 ± 0.8  -33.0 ± 0.8
CCC1(C)C=COCO1>>C=O.CC/C(C)=C\C=O  37.4 ± 0.4  +19.9 ± 0.4
C=C1O[C@@H](Cl)[C@H]2O[C@@H]12>>C=C1CC(=O)C(Cl)O1  52.3 ± 2.1  -25.4 ± 0.6
C=C1O[C@@H](Cl)[C@H]2O[C@@H]12>>C=C1OC(Cl)CC1=O  61.4 ± 2.1  -29.1 ± 0.6
C=C1O[C@@H](Cl)[C@H]2O[C@@H]12>>CC1=COC=C(Cl)O1  77.5 ± 0.6  -3.7 ± 0.6
C=C1O[C@@H](Cl)[C@H]2O[C@@H]12>>Cl[C@@H]1OC2=C[C@@H]1OC2  78.2 ± 0.6  +64.8 ± 2.1
C=C1O[C@@H](Cl)[C@H]2O[C@@H]12>>C=C(Cl)[C@@H]1O[C@@H]1C=O  82.5 ± 0.6  +3.3 ± 0.6
C=C1O[C@@H](Cl)[C@H]2O[C@@H]12>>C#C[C@@H]1O[C@@H]1[C@@H](O)Cl  86.8 ± 0.6  +24.5 ± 0.6
CC#CNC/C=C/C>>C[C@@H]1[C@H]2CN[C][C@@]12C  29.9 ± 0.6  -2.0 ± 0.6
CC#CNC/C=C/C>>C=C=CC.CC=C=N  59.5 ± 0.6  +18.5 ± 0.6
CC#CNC/C=C/C>>C/C=C1/CN[C]C1C  61.3 ± 0.6  -5.1 ± 0.6
CC#CNC/C=C/C>>CCC1CN=C=C1C  72.9 ± 2.1  +24.5 ± 2.1